Calculated relative energies of isomers, eV (gas phase, no zero-point energy; best shapes found; machine-learned potential)

C[C@H]1CNN(C)[C@@H]1O  0.00
C/C(=C/N(C)N)CO  0.69 ± 0.02
C[C@H]1CO[C@H]1N(C)N  0.93 ± 0.02
C=CCO[CH-][NH+](C)N  3.59 ± 0.02

CC1=C[C@H](N)CN[C@H]1OP=O  0.00
C=C1[C@H]2NC[C@@H](N)[C@@H]1P(O)O2  0.29 ± 0.03
CC1=CP(O)OC1NCC=N  0.58 ± 0.03
CC1=COP(O)[C@H]1[C@H](N)C=N  0.63 ± 0.03
C[C@]12[C@@H]3OP(O)[C@H]1[C@H](N)CN32  0.65 ± 0.03

CCCOC(=O)C=N  0.00
N=CC1(O)CCCO1  0.21 ± 0.02
N=CC(=O)CCCO  0.53 ± 0.02
N=C/C(O)=C/CCO  0.56 ± 0.02
C=CCC(O)(O)C=N  0.59 ± 0.02
N=C=C(O)CCCO  1.52 ± 0.02

COC[N+]#C/C=C/[SiH3]  0.00
C/[O+]=C/N=C=CC[SiH3]  0.26 ± 0.02
C[OH+]CN=C=C=C[SiH3]  1.86 ± 0.03

CC(=O)CCC(N)Cl  0.00
CC(=O)CC(N)CCl  0.19 ± 0.02
C/C(O)=C/C(N)CCl  0.45 ± 0.02
C/C(O)=C\C(N)CCl  0.77 ± 0.02
C=C(O)CC(N)CCl  0.78 ± 0.02
C[C@]1(O)C[C@H](CCl)N1  0.92 ± 0.02
CC(=O)CC([NH3+])[CH-]Cl  2.72 ± 0.02

CCC(=O)N(C)O  0.00
CC/C(=N\O)OC  0.58 ± 0.02
C/C=C(\O)N(C)O  0.99 ± 0.02
C/C=C(\[O-])[NH+](C)O  1.41 ± 0.02

N#CC(=O)CCN  0.00
C=C=C(CN)N=O  3.27 ± 0.02
NCCC#CN=O  3.77 ± 0.02

N#C/C(CCl)=C(/S)ON  0.00
N#C/C(=C/ON)C(S)Cl  0.13 ± 0.03
N#C/C(=C\Cl)C(S)ON  0.18 ± 0.03
N=C1SC(ON)/C1=C/Cl  0.47 ± 0.03

C=C(F)C(C)C(=O)F  0.00
C[C@]1(C(=O)F)C[C@@H]1F  0.27 ± 0.02
CC1=C(F)COC1F  0.49 ± 0.02
C=C(F)/C(C)=C(\O)F  0.66 ± 0.02
C=C(F)/C(C)=C(/O)F  0.84 ± 0.02

C/C(O)=C/C=C\C=O  0.00
C=C(O)/C=C\C=C\O  0.41 ± 0.01
C/C(O)=C/C=C=CO  0.93 ± 0.01
C[C@H](O)[C@H]1C=C1C=O  1.80 ± 0.01
C=C(O)C1C=C1CO  2.10 ± 0.01